Computed reactant, transition state and product (gas phase, electronic energies; ±2 kJ/mol)

FC1=CCN=N1 → Fc1cc[nH]n1 ([1,5] hydrogen shift)

Reactant (Å):
F 0.84 2.39 0.12
C 0.32 1.19 -0.03
C 0.63 0.04 0.58
C -0.31 -0.93 -0.03
N -1.11 -0.15 -0.98
N -0.73 1.05 -0.97
H 1.38 -0.14 1.32
H -1.00 -1.39 0.68
H 0.17 -1.74 -0.58

Transition state (Å), 110 kJ/mol above it:
F 0.40 2.35 0.51
C 0.08 1.12 0.16
C 0.92 0.03 0.14
C 0.07 -1.00 -0.29
N -1.23 -0.44 -0.54
N -1.18 0.85 -0.19
H 1.96 -0.02 0.40
H 0.30 -1.97 -0.69
H -0.91 -1.19 0.48

Product (Å), at -114 kJ/mol:
F 0.49 2.36 0.52
C 0.16 1.11 0.25
C 1.05 0.06 -0.01
C 0.21 -1.01 -0.22
N -1.05 -0.55 -0.09
N -1.10 0.77 0.20
H 2.13 0.08 -0.02
H 0.41 -2.04 -0.46
H -1.91 -1.06 -0.18

Changing bonds at start, saddle and product (Å; atoms numbered as listed): C4-H9 1.09, 1.27, 2.12; N5-H9 2.08, 1.31, 1.00


C/C=N/C(OC)N(C)N → C=NN.CC/N=C\OC

Reactant (Å):
C 1.45 -1.11 -2.83
C 1.08 -0.70 -1.45
N 0.37 0.32 -1.24
C 0.06 0.68 0.13
O 0.44 -0.30 1.08
C 1.54 0.08 1.88
N -1.35 0.97 0.23
C -2.19 -0.18 -0.09
N -1.57 1.46 1.55
H 1.01 -0.43 -3.56
H 1.11 -2.13 -3.03
H 2.54 -1.10 -2.95
H 1.44 -1.32 -0.62
H 0.58 1.61 0.36
H 1.75 -0.75 2.55
H 2.42 0.29 1.27
H 1.30 0.97 2.47
H -1.97 -0.51 -1.10
H -2.05 -1.01 0.61
H -3.23 0.14 -0.05
H -2.44 1.98 1.52
H -1.69 0.68 2.19

Transition state (Å), 218 kJ/mol above it:
C 0.54 -1.79 -2.54
C 0.67 -1.09 -1.23
N 0.94 0.24 -1.26
C 1.07 0.86 -0.13
O 1.25 0.22 1.03
C 1.54 1.06 2.14
N -1.43 1.02 0.22
C -1.77 -0.07 -0.54
N -1.49 0.74 1.57
H 0.02 -1.16 -3.26
H -0.01 -2.73 -2.43
H 1.52 -2.03 -2.95
H 0.95 -1.67 -0.36
H 1.21 1.93 -0.12
H 1.33 0.49 3.03
H 2.59 1.36 2.12
H 0.90 1.95 2.12
H -2.02 0.22 -1.56
H -0.82 -0.80 -0.73
H -2.52 -0.73 -0.10
H -1.69 1.59 2.08
H -2.14 0.00 1.81

Product (Å), at 29 kJ/mol:
C 0.71 -2.17 -2.81
C 0.77 -1.53 -1.43
N 1.11 -0.12 -1.55
C 1.28 0.51 -0.47
O 1.18 -0.04 0.75
C 1.39 0.88 1.83
N -1.80 1.75 0.95
C -1.93 0.78 0.13
N -2.11 1.50 2.27
H -0.03 -1.67 -3.43
H 0.44 -3.23 -2.73
H 1.68 -2.10 -3.30
H 1.49 -2.05 -0.80
H 1.53 1.57 -0.49
H 1.18 0.34 2.74
H 2.42 1.23 1.84
H 0.71 1.73 1.75
H -1.63 0.94 -0.89
H -0.20 -1.63 -0.93
H -2.32 -0.19 0.43
H -2.43 2.35 2.70
H -2.81 0.76 2.38

Bond lengths, start to saddle to product (Å; atoms in order): C4-N7 1.44, 2.53, 3.61; C8-H19 1.10, 1.22, 3.16; C2-H19 3.76, 1.60, 1.09